Computed reactions, easiest found (gas phase, no zero-point energy; reactants and products apart)

CB1CN1C
  C=NCBC   reaction energy 13.6 ± 0.4 kcal/mol, barrier 31.3 ± 0.3 kcal/mol
  C[BH-]1C=[N+]1C   reaction energy 18.7 ± 0.4 kcal/mol, barrier 53.1 ± 0.4 kcal/mol
  C=BN(C)C   reaction energy 4.3 ± 0.4 kcal/mol, barrier 65.8 ± 0.3 kcal/mol
  C=NB(C)C   reaction energy -24.6 ± 0.4 kcal/mol, barrier 77.8 ± 0.4 kcal/mol


NCC1CPO1.O=C=CC1OO1
  NCC1COPO1.O=C=CC=O   reaction energy -97.1 ± 0.8 kcal/mol, barrier 23.2 ± 0.9 kcal/mol


C=C=CC1C=N1.N/C=C/OCCl
  N[C@H]1C/C(=C\[C@@H]2C=N2)[C@@H]1OCCl   reaction energy -35.8 ± 0.8 kcal/mol, barrier 22.4 ± 0.9 kcal/mol
  C=C=C[C@H]1N[C@@H]1[C@H](C=N)OCCl   reaction energy -38.0 ± 0.8 kcal/mol, barrier 24.4 ± 0.8 kcal/mol